Loss of hydrogen cyanide, calculated (gas phase, electronic energies; products apart; closed-shell steps only; machine-learned potential)

barrier, reaction energy in kcal/mol
C#CN(N=C)OCCF>>C#N.C=C=NOCCF  29 ± 1  -29 ± 1
C=NC(C)(N)/C=C/C#CCl>>C#N.C/C(N)=C/CC#CCl  40 ± 1  1 ± 1
C=NCC(=S)OC(=O)CN>>C#N.C=C(S)OC(=O)CN  41 ± 1  9 ± 1
C=C=CCC(=O)CC=N>>C#N.C=C=CCC(=C)O  42 ± 1  18 ± 1
C=CC(C=N)(CC)CN>>C#N.C/C=C(\CC)CN  43 ± 1  6 ± 1
N#C[C@@H]1C=C[C@@H](O)C=C1>>C#N.Oc1ccccc1  45 ± 1  -12 ± 1
N#C[C@@H]1C=C[C@@H](CO)C=C1>>C#N.OCc1ccccc1  47 ± 1  -8 ± 1
N#CC1C=CCC=C1>>C#N.c1ccccc1  48 ± 1  -8 ± 1
N#C[C@@H]1C=C[C@@H](CF)C=C1>>C#N.FCc1ccccc1  49 ± 1  -7 ± 1
C=NC(C)=C=C=S>>C#N.CC#CC=S  49 ± 1  9 ± 1
CC[C@@H]1C=C[C@H](C#N)C=C1>>C#N.CCC1C=C=CC=C1  89 ± 1  69 ± 1
N#C[C@@H]1C=C[C@@H](CF)C=C1>>C#N.FCC1C=C=CC=C1  91 ± 2  69 ± 1